Loss of isocyanic acid, calculated (gas phase, no zero-point energy; products apart; closed-shell steps only)

barrier, reaction energy in kcal/mol
COC(=O)c1cccc(C(N)=O)c1 → COC(=O)c1ccccc1.N=C=O: 82.0 ± 0.9, 17.8 ± 0.9
NC(=O)/C=C/Cl → C=CCl.N=C=O: 78.3 ± 0.4, 17.6 ± 0.4
CC(=O)CC(=O)/N=C\C(N)=O → C=NC(=O)CC(C)=O.N=C=O: 88.3 ± 0.8, 17.1 ± 0.8
NC(=O)c1ccc(C=O)cc1 → N=C=O.O=Cc1ccccc1: 82.2 ± 0.8, 17.0 ± 0.8
CC(C)(C(N)=O)C(N)CO → CC(C)C(N)CO.N=C=O: 91.2 ± 0.7, 19.2 ± 0.7
CCC1=CC12NO2 → C#CCC.N=C=O: 23.9 ± 2.1, -71.5 ± 0.5
CC(N)(Cl)N=C=O → CC(=N)Cl.N=C=O: 43.1 ± 0.5, 10.9 ± 0.5
CC(C)c1ccc(C(N)=O)cc1 → CC(C)c1ccccc1.N=C=O: 80.0 ± 0.9, 18.1 ± 0.8
COC(C)OC#N → C=COC.N=C=O: 27.1 ± 0.5, -1.7 ± 0.5
CC(=O)/N=C\C(N)=O → C=NC(C)=O.N=C=O: 86.5 ± 0.6, 17.6 ± 0.6